Calculated relative energies of isomers, kcal/mol (electronic energies, gas phase; best shapes found; from a machine-learned potential)

isomer,energy
C/C(P)=N/N=C(\C)Cl,0.0
C/C(Cl)=N\N1PC1C,10.4 ± 0.6
C=C(Cl)/N=N/PCC,11.4 ± 0.6
CC(=P)/N=N\C(C)Cl,11.8 ± 0.6
C=C(Cl)/N=N/C(C)P,17.6 ± 0.6
C[C@H]1[P-]/[N+]1=N\[C@H](C)Cl,19.8 ± 0.6
C=CP/N=N\C(C)Cl,20.8 ± 0.6

isomer,energy
CO[C@]1(C)OC[C@@H](Cl)O1,0.0
C=C(OC)OC(Cl)CO,19.4 ± 0.6
CO[C]COCC(O)Cl,69.6 ± 0.6

isomer,energy
COC1=NCC(C)(O)C1,0.0
C/N=C(\CC(C)=O)OC,7.8 ± 0.6
C=C(O)C/C(=N\C)OC,18.2 ± 0.6
C=N[C@]1(OC)C[C@@H](C)O1,30.6 ± 0.6
C=N[C@]1(OC)C[C@]1(C)O,39.6 ± 0.6

isomer,energy
C1C[C@]23CN[C@@]2(C1)C3,0.0
C1=C2CCCC1NC2,6.6 ± 0.6
C1C[C@H]2C[C@]3(C1)CN23,8.9 ± 0.6
C1=C2CC[CH-]C1[NH2+]C2,55.6 ± 0.6

isomer,energy
CN(CCl)C(=O)CS,0.0
CO/C(CS)=N/CCl,18.6 ± 0.6
COC1(NCCl)CS1,25.8 ± 0.6
C=NC(Cl)(CS)OC,27.1 ± 0.6

isomer,energy
C=COC#CC,0.0
C=C=C1OC1C,4.5 ± 0.3
C[C@]12[C]O[C@H]1C2,36.3 ± 0.2

isomer,energy
C=C(C)CC(O)O,0.0
C[C@H]1COC[C@@H]1O,3.0 ± 0.3
C=C(C)C(O)CO,8.9 ± 0.3
CC1(C)OCC1O,14.7 ± 0.3
C[C@]1(O)C[C@@H]1CO,18.0 ± 0.3
C[C@]1(CO)C[C@@H]1O,18.7 ± 0.3

isomer,energy
N/C(=C/SCO)C(=O)F,0.0
NC(C=S)(CO)C(=O)F,2.9 ± 0.6
N/C(C=S)=C(\F)OCO,20.4 ± 0.6
NC1=CSC1(F)OCO,25.8 ± 0.6
NC1=C(F)OCOSC1,28.7 ± 0.6
N=C1[C@H](S)[C@@]1(F)OCO,53.3 ± 0.6

isomer,energy
CC(C)C1(O)NCCN1,0.0
CC(C)[C@H]1NC[C@@H](O)N1,1.6 ± 0.6
CC(C)C1NCCN1O,38.3 ± 0.6
CC(C)=CN(O)CCN,53.2 ± 0.6
CC(C)CNCCN=O,58.6 ± 0.6

isomer,energy
CN(C)C(=O)CCl,0.0
C/N=C(\CCl)OC,17.5 ± 0.5
C=NC(CCl)OC,27.5 ± 0.5